Easiest reactions found, calculated (gas phase, no zero-point energy; products apart; machine-learned potential, ±0.03 eV)

CN[C@@]1(N)OC[C@H](Cl)N=C1Cl

| product | reaction energy (eV) | barrier (eV) | kind |
|---|---|---|---|
| CNC(=N)/C(Cl)=N\C(Cl)CO | 0.08 | 1.93 |  |
| CN.NC1=C(Cl)N=C(Cl)CO1 | 0.80 | 1.94 | loss of methylamine |
| C=O.CN/C(N)=C(Cl)\N=C\Cl | 1.06 | 2.05 | retro-[4+2] cycloaddition |
| CNC(=N)OCC(Cl)/N=C/Cl | 0.05 | 2.27 |  |
| C=N.NC1=C(Cl)NC(Cl)CO1 | 1.05 | 2.56 |  |
| CN/C(N)=C(Cl)\N=C(\Cl)CO | 0.32 | 3.24 |  |